[1,4] hydrogen shift: 12 computed examples (gas phase, no zero-point energy; closed-shell steps only; machine-learned potential)

(barrier, reaction energy; kJ/mol)
- N#Cp1onc([O-])c1=[NH2+] → N#Cp1onc(O)c1=N: 12 ± 3, -75 ± 3
- C/C=C/C(F)=C=C(Cl)SS → C/C=C/C(F)=C/C(Cl)=S=S: 68 ± 3, -77 ± 3
- CCSC(=S)C1N/C1=C\N → CCSC(=S)C1[NH2+]/C1=C/[NH-]: 153 ± 3, 112 ± 3
- CC(C)(C)CC(=O)/C=C(\[O-])CCC(=O)O → CC(C)(C)CC(=O)CC(=O)C/C=C(\[O-])O: 158 ± 3, 73 ± 3
- C/C(O)=C1/SCC1C → C/C([O-])=C1/[SH+]CC1C: 182 ± 2, 163 ± 2
- CNN(C)/C(P)=C\CN → C=[N+](NC)[C-](P)CCN: 202 ± 3, 88 ± 3
- CC(=C=S)C1=CCC1S → C[C@H](C#[S+])C1=CC[C@@H]1[S-]: 217 ± 9, 206 ± 9
- BC1=C(C=S)CC1 → [BH2-]=C1CC=C1C=[SH+]: 265 ± 9, 185 ± 9
- CCC#CN(C)SC → C=[N+](/[C-]=C/CC)SC: 266 ± 2, 130 ± 2
- C=CCC1=CN(C)C1=C → C=CCC1=C[N+](=C)[C-]1C: 278 ± 3, 164 ± 3
- C#C/C(=C/C)SCOC → C#C[C-](CC)/[S+]=C/OC: 293 ± 3, 149 ± 3
- C=C=C1C(=O)NCC1(C)C → C=CC1=C([O-])[NH+]=CC1(C)C: 332 ± 3, 71 ± 3